Calculated reactions, lowest barriers found (gas phase, no zero-point energy; relative to separate molecules; products apart, ions in contact; closed-shell steps only)

CCOPC.CN1C=NC1O
- CCOP(C)N(C)C/N=C/O: energy change -207 ± 3 kJ/mol, Ea = 190 ± 3 kJ/mol

* * *

CC/N=C(/CO)C(=O)Cl
- CC/N=C1/COC1=O.Cl: energy change 51 ± 3 kJ/mol, Ea = 138 ± 3 kJ/mol
- C/C=N/C(=C=O)CO.Cl: energy change 106 ± 3 kJ/mol, Ea = 223 ± 3 kJ/mol
- C=O.CCN=C=C(O)Cl: energy change 226 ± 3 kJ/mol, Ea = 250 ± 3 kJ/mol
- CCN/C(=C/O)C(=O)Cl: energy change -24 ± 3 kJ/mol, Ea = 276 ± 3 kJ/mol

* * *

C=C1CC(O)=C([SiH3])N1C
- C=C1CC(=O)C([SiH3])N1C: energy change -36 ± 3 kJ/mol, Ea = 260 ± 3 kJ/mol
- CN1[C@]2(C)CC(=O)[C@]12[SiH3]: energy change 91 ± 3 kJ/mol, Ea = 344 ± 3 kJ/mol
- C=C(C)N(C)C([SiH3])=C=O: energy change 52 ± 3 kJ/mol, Ea = 359 ± 3 kJ/mol
- [CH2-]c1cc([OH2+])c([SiH3])n1C: energy change 343 ± 3 kJ/mol, Ea = 382 ± 3 kJ/mol
- C=C1CC([O-])=C([SiH3])[N+]1=C.[H][H]: energy change 148 ± 3 kJ/mol, Ea = 463 ± 3 kJ/mol

* * *

F[CH+]C1CC1
- [CH2+][C@@H]1C[C@H]1F: energy change 30 ± 2 kJ/mol, Ea = 61 ± 1 kJ/mol
- C/C=C\[CH+]F: energy change -29 ± 1 kJ/mol, Ea = 128 ± 2 kJ/mol
- C1C[C@H]2[F+][C@@H]12: energy change 148 ± 2 kJ/mol, Ea = 158 ± 2 kJ/mol
- C=C[CH+]CF: energy change 15 ± 2 kJ/mol, Ea = 220 ± 1 kJ/mol
- F.[CH+]1[C@@H]2C[C@H]12: energy change 30 ± 1 kJ/mol, Ea = 261 ± 2 kJ/mol

* * *

CN=C=CC(F)NC
- CN=C=C/C=N/C.F: energy change 31 ± 2 kJ/mol, Ea = 145 ± 3 kJ/mol
- C#CNC.C/N=C/F: energy change 143 ± 2 kJ/mol, Ea = 232 ± 2 kJ/mol
- C=N/C=C\C=N/C.F: energy change 26 ± 2 kJ/mol, Ea = 252 ± 3 kJ/mol
- C/N=C\F.C=C=NC: energy change 73 ± 2 kJ/mol, Ea = 317 ± 2 kJ/mol

* * *

C=C(/C=C\O)C(CO)CO
- C=O.CC(/C=C\O)=C\CO: energy change 94 ± 2 kJ/mol, Ea = 192 ± 2 kJ/mol
- OCC(CO)C1=CC(O)C1: energy change 54 ± 2 kJ/mol, Ea = 253 ± 2 kJ/mol
- C=C1C[C@@H](O)OC[C@@H]1CO: energy change -52 ± 2 kJ/mol, Ea = 283 ± 2 kJ/mol
- C=C1[C@@H](CO)CO[C@@H]1CO: energy change -14 ± 2 kJ/mol, Ea = 297 ± 2 kJ/mol
- C=C=CC=O.OCCCO: energy change 121 ± 2 kJ/mol, Ea = 316 ± 2 kJ/mol

* * *

C=C(C)CC#[N+][B-](F)(F)F
- C=C(C)C/C(F)=N/B(F)F: energy change 85 ± 3 kJ/mol, Ea = 169 ± 3 kJ/mol
- C#CC.C=C=[NH+][B-](F)(F)F: energy change 243 ± 3 kJ/mol, Ea = 339 ± 3 kJ/mol
- C=C1C[NH+]=C([B-](F)(F)F)C1: energy change 35 ± 3 kJ/mol, Ea = 406 ± 3 kJ/mol
- CC1=C/C(=[NH+]/[B-](F)(F)F)C1: energy change 14 ± 3 kJ/mol, Ea = 450 ± 3 kJ/mol

* * *

C=N[C@@H]1C[C@H]1Cl
- ClC1CC=NC1: energy change -123 ± 2 kJ/mol, Ea = 189 ± 9 kJ/mol
- C=CC(Cl)N=C: energy change -30 ± 2 kJ/mol, Ea = 196 ± 2 kJ/mol
- ClC1C=NCC1: energy change -120 ± 2 kJ/mol, Ea = 197 ± 9 kJ/mol
- C=N/C=C/CCl: energy change -39 ± 2 kJ/mol, Ea = 206 ± 9 kJ/mol
- C=C(Cl)/C=N\C: energy change -25 ± 2 kJ/mol, Ea = 233 ± 2 kJ/mol
- C=NC/C=C/Cl: energy change -20 ± 2 kJ/mol, Ea = 270 ± 9 kJ/mol
- C=NCC(=C)Cl: energy change -25 ± 2 kJ/mol, Ea = 280 ± 9 kJ/mol
- C=NC1C=C1.Cl: energy change 169 ± 2 kJ/mol, Ea = 339 ± 2 kJ/mol
- C=NC1=CC1.Cl: energy change 173 ± 2 kJ/mol, Ea = 342 ± 2 kJ/mol

* * *

CC/C(Cl)=C/CCl
- C=CC(Cl)(Cl)CC: energy change 16 ± 2 kJ/mol, Ea = 220 ± 9 kJ/mol
- C=C/C(Cl)=C\C.Cl: energy change 69 ± 2 kJ/mol, Ea = 235 ± 2 kJ/mol
- C=C=C(Cl)CC.Cl: energy change 132 ± 2 kJ/mol, Ea = 273 ± 9 kJ/mol
- CC=C=CCCl.Cl: energy change 129 ± 2 kJ/mol, Ea = 289 ± 2 kJ/mol

* * *

CC(O)(F)CCCCN
- CC(=O)CCCCN.F: energy change 39 ± 3 kJ/mol, Ea = 172 ± 3 kJ/mol
- C=C(O)CCCCN.F: energy change 88 ± 3 kJ/mol, Ea = 221 ± 3 kJ/mol
- C/C(O)=C\CCCN.F: energy change 87 ± 3 kJ/mol, Ea = 229 ± 3 kJ/mol
- C=C(F)CCCCN.O: energy change 100 ± 3 kJ/mol, Ea = 323 ± 3 kJ/mol
- C/C(F)=C\CCCN.O: energy change 90 ± 3 kJ/mol, Ea = 328 ± 3 kJ/mol
- C/C(F)=C/CCCN.O: energy change 91 ± 3 kJ/mol, Ea = 329 ± 3 kJ/mol
- CC(=O)F.CCCCN: energy change 25 ± 3 kJ/mol, Ea = 364 ± 3 kJ/mol
- C.NCCCCC(=O)F: energy change 13 ± 3 kJ/mol, Ea = 366 ± 3 kJ/mol
- CC(F)(CO)CCCN: energy change 40 ± 3 kJ/mol, Ea = 484 ± 3 kJ/mol

* * *

CC/C(N)=C(/NC)NN
- CCC(N)/C(=N/N)NC: energy change -49 ± 3 kJ/mol, Ea = 205 ± 3 kJ/mol

* * *

C=NC(F)Cl.O=Cc1ccco1
- O=CC1=CCC(C/N=C(/F)Cl)O1: energy change -55 ± 4 kJ/mol, Ea = 158 ± 4 kJ/mol
- F/C(Cl)=N\COCc1ccco1: energy change -36 ± 4 kJ/mol, Ea = 166 ± 4 kJ/mol
- O=CC1(C/N=C(\F)Cl)CC=CO1: energy change -39 ± 4 kJ/mol, Ea = 167 ± 4 kJ/mol
- O=CC1=CCC(C/N=C(\F)Cl)O1: energy change -45 ± 4 kJ/mol, Ea = 170 ± 4 kJ/mol
- O=C[C@@H]1OC=C[C@H]1C/N=C(/F)Cl: energy change -36 ± 4 kJ/mol, Ea = 178 ± 4 kJ/mol
- C=[N+]=C(F)Cl.[O-]/C=C1/C=CCO1: energy change 193 ± 9 kJ/mol, Ea = 232 ± 9 kJ/mol